Lowest calculated barriers found (gas phase, no zero-point energy; reactants and products apart; closed-shell steps only)

From C#CNCN
  C=C=N.C=N   activation energy 1.64 ± 0.02 eV, ΔE = 0.25 ± 0.02 eV
  C#CN=C.N   activation energy 2.13 ± 0.02 eV, ΔE = 0.69 ± 0.02 eV
  N=C=CCN   activation energy 2.31 ± 0.02 eV, ΔE = -0.68 ± 0.02 eV
  C=C=NCN   activation energy 3.26 ± 0.02 eV, ΔE = -0.62 ± 0.02 eV

---

From COC(=C(N)N)C(C)C
  CO/C(=C(/[NH-])[NH3+])C(C)C   activation energy 2.39 ± 0.03 eV, ΔE = 1.84 ± 0.03 eV
  C.C/C=C(\OC)C(=N)N   activation energy 2.76 ± 0.03 eV, ΔE = 0.27 ± 0.03 eV
  CC(C)C(C)(O)C(=N)N   activation energy 2.95 ± 0.03 eV, ΔE = -1.15 ± 0.03 eV
  C.C/C=C(/OC)C(=N)N   activation energy 2.97 ± 0.03 eV, ΔE = 0.31 ± 0.03 eV

---

From [BH3-][S+](C)CS
  C=S.[BH3-][SH+]C   activation energy 2.35 ± 0.02 eV, ΔE = 1.32 ± 0.02 eV
  C[S+]1[BH2-]SC1.[H][H]   activation energy 2.39 ± 0.02 eV, ΔE = 0.43 ± 0.02 eV
  CS.[BH3-][S+]=C   activation energy 3.11 ± 0.02 eV, ΔE = 1.34 ± 0.02 eV
  BSCS.C   activation energy 3.25 ± 0.02 eV, ΔE = -0.49 ± 0.02 eV
  C[S+]1[BH2-]C1S.[H][H]   activation energy 3.41 ± 0.02 eV, ΔE = 0.73 ± 0.02 eV

---

From CN[C@@H](C)[C@]12C[C@H]1ONCN2
  C=N[C@@]1([C@H](C)NC)C[C@H]1ON   activation energy 2.94 ± 0.03 eV, ΔE = 0.67 ± 0.03 eV
  CNC(C)C1(NCNO)C=C1   activation energy 3.55 ± 0.03 eV, ΔE = 1.53 ± 0.03 eV
  CN[C@@H](C)C1=NCNO[C@@H]1C   activation energy 3.74 ± 0.03 eV, ΔE = -0.85 ± 0.03 eV
  C1N=C2CC2ON1.CCNC   activation energy 5.34 ± 0.03 eV, ΔE = 1.95 ± 0.03 eV

---

From COC(O)Cl.O=C=C1OCP1
  COC(Cl)O/C(O)=C1/OCP1   activation energy 1.45 ± 0.03 eV, ΔE = -0.86 ± 0.03 eV

---

From C=C(C=S)NC.NSN=C=C=NN1OS1
  CN/C(=C/[S-])CC(=C=NSN)/N=[N+]1/OS1   activation energy 0.39 ± 0.05 eV, ΔE = -0.97 ± 0.10 eV
  CN/C(=C\[S-])CN(C#C/N=[S+]/N)N1OS1   activation energy 0.89 ± 0.10 eV, ΔE = 0.18 ± 0.10 eV

---

From CCN(C)C(F)(CC)CC
  C/C=C(\CC)N(C)CC.F   activation energy 1.56 ± 0.03 eV, ΔE = 0.75 ± 0.03 eV
  C=C.CCC(F)(CC)NC   activation energy 3.12 ± 0.03 eV, ΔE = 0.78 ± 0.03 eV
  CCC(CC)=NC.CCF   activation energy 4.12 ± 0.03 eV, ΔE = 0.77 ± 0.03 eV

---

From CC=C=NN(CF)[SiH2]C
  CCC#N.C[SiH2]/N=C\F   activation energy 1.16 ± 0.03 eV, ΔE = -1.55 ± 0.03 eV
  C/C=C\[N-]/[N+](CF)=[SiH]\C   activation energy 1.40 ± 0.03 eV, ΔE = 1.00 ± 0.09 eV
  C/[SiH]=N/CF.CCC#N   activation energy 1.53 ± 0.09 eV, ΔE = -0.40 ± 0.03 eV
  C/[SiH]=N\CF.CCC#N   activation energy 1.55 ± 0.09 eV, ΔE = -0.58 ± 0.03 eV
  C=N[SiH2]C.CC(F)C#N   activation energy 2.27 ± 0.03 eV, ΔE = -0.67 ± 0.03 eV